Computed reactions and their energies (electronic energies, gas phase; closed-shell steps only; machine-learned potential, ±1.3 kcal/mol)

{"reactant": "CO/C(Cc1ccc(C)cc1)=N/COC(F)(F)F", "reactions_kcal_mol": [{"product": "CO[C@]1(/N=C\\OC(F)(F)F)C[C@@H]2C=CC(C)=C[C@H]21", "reaction_energy": 56.4}]}